Substituent effects on [R]C(C=C)S(C)=O ([1,3] hydrogen shift), calculated (gas phase, electronic energies; closed-shell steps only; lowest routes found)

R = fluoromethyl: C=CC(CF)S(C)=O → C=CC(CF)[S+]([CH2-])O

R,barrier / kcal/mol,reaction energy / kcal/mol
isopropyl,49.4 ± 0.6,+26.8 ± 0.6
H,50.0 ± 0.5,+28.2 ± 0.4
silyl,50.6 ± 0.5,+27.6 ± 0.5
methyl,50.7 ± 0.5,+29.2 ± 0.5
4-aminophenyl,50.7 ± 0.9,+29.4 ± 0.9
chloromethyl,50.8 ± 0.6,+27.9 ± 0.6
4-chlorophenyl,50.8 ± 0.9,+28.7 ± 0.9
fluoromethyl,50.9 ± 0.6,+28.1 ± 0.6
formyl,51.0 ± 0.6,+28.2 ± 0.6
2-oxopropyl,51.0 ± 0.7,+28.8 ± 0.7
bromo,51.0 ± 0.5,+29.3 ± 0.5
acetoxy,51.0 ± 0.7,+28.0 ± 0.7
chloro,51.1 ± 0.5,+29.5 ± 0.5
mercapto,51.1 ± 0.5,+29.8 ± 0.5
isopropenyl,51.2 ± 0.6,+28.5 ± 0.7
2-thienyl,51.3 ± 0.8,+29.3 ± 0.8
acetamido,51.4 ± 0.7,+29.9 ± 0.7
ethyl,51.5 ± 0.6,+28.0 ± 0.6
4-fluorophenyl,51.6 ± 0.9,+29.5 ± 0.9
vinyl,51.7 ± 0.6,+28.6 ± 0.6
allyl,51.8 ± 0.6,+28.3 ± 0.6
cyanomethyl,52.0 ± 0.6,+29.6 ± 0.7
trifluoromethoxy,52.1 ± 0.8,+28.2 ± 0.8
difluoromethyl,52.3 ± 0.6,+29.4 ± 0.7
2-furyl,52.3 ± 0.8,+29.4 ± 0.8
fluoro,52.5 ± 0.5,+28.7 ± 0.5
acetyl,52.7 ± 0.6,+30.8 ± 0.6
amino,52.7 ± 0.5,+29.7 ± 0.5
dimethylphosphino,52.9 ± 0.6,+31.2 ± 0.7
ethynyl,53.0 ± 0.6,+30.6 ± 0.6
methoxymethyl,53.3 ± 0.6,+29.1 ± 0.6
cyano,53.7 ± 0.6,+29.4 ± 0.6
methylthio,53.8 ± 0.6,+30.7 ± 0.6
hydroxy,53.8 ± 0.5,+29.5 ± 0.5
methoxy,53.8 ± 0.6,+29.5 ± 0.6
carboxy,54.5 ± 0.6,+32.3 ± 0.6
hydroxymethyl,54.9 ± 0.6,+32.1 ± 0.6
trifluoromethyl,55.0 ± 0.7,+29.2 ± 0.7
dihydroxyboryl,55.6 ± 0.6,+29.9 ± 0.6
methylsulfinyl,55.7 ± 0.6,+25.6 ± 0.6